Lowest calculated barriers found (gas phase, no zero-point energy; products apart; machine-learned potential)

From C#CC[SiH2]C(C)C
- C=C=C[SiH2]C(C)C: energy change -2.5 ± 0.5 kcal/mol, activation energy 49.6 ± 0.5 kcal/mol  ([1,3] shift of a group)

From C=C([SiH3])C(C)(F)SC
- C/C(F)=C(\C)[SiH3].C=S: energy change 26.2 ± 0.6 kcal/mol, activation energy 43.9 ± 0.6 kcal/mol
- CS[C@]1(F)C[C@@]1(C)[SiH3]: energy change 10.5 ± 0.6 kcal/mol, activation energy 84.1 ± 2.1 kcal/mol
- C[C@]1(F)SCC[C@@H]1[SiH3]: energy change -17.7 ± 0.6 kcal/mol, activation energy 87.8 ± 0.6 kcal/mol